Computed reactions and their energies (electronic energies, gas phase; products apart; closed-shell steps only; machine-learned potential, ±0.8 kcal/mol)

{"reactant": "C=NOCOC(C)C(=S)OC", "reactions_kcal_mol": [{"product": "C#N.COC(=S)C(C)OCO", "reaction_energy": -24.9, "type": "loss of hydrogen cyanide"}, {"product": "C=NS[C@]1(OC)OCO[C@H]1C", "reaction_energy": -22.2}, {"product": "C=NOCO/C(C)=C(/S)OC", "reaction_energy": 17.4, "type": "[1,3] hydrogen shift"}]}